Loss of formic acid: 7 computed examples (electronic energies, gas phase; closed-shell steps only; machine-learned potential)

barrier in kcal/mol
CC(Cl)=C=C(C)C(O)O>>CC=C=C(C)Cl.O=CO  74.1 ± 0.6
O=COC(O)N=O>>O=CN=O.O=CO  22.9 ± 0.5
C/C=C/C(C)OC=O>>C=C/C=C/C.O=CO  47.8 ± 0.3
C/C=C/C(C)OC=O>>CC=C=CC.O=CO  62.4 ± 0.3
CC(Cl)=C=C(C)C(O)O>>CC#CC(C)Cl.O=CO  39.4 ± 0.6
FCN1C=C=NOCO1>>N#C/C=N/CF.O=CO  23.7 ± 2.1
CCC/C(CF)=C(\N)OC=O>>CCCC(=C=N)CF.O=CO  36.6 ± 0.8